Calculated reactions, lowest barriers found (gas phase, electronic energies; products apart; closed-shell steps only)

Reactant: OCP1CCNCCO1
Product: C=CNCCP(O)CO
Barrier: 3.09 ± 0.03 eV
Reaction energy: +0.11 ± 0.03 eV

Reactant: OCP1CCNCCO1
Product: OCP1CC[NH2+]C[CH-]O1
Barrier: 3.15 ± 0.03 eV
Reaction energy: +2.88 ± 0.03 eV

Reactant: OCP1CCNCCO1
Product: C=P1(O)CCNCCO1
Barrier: 3.23 ± 0.03 eV
Reaction energy: -0.41 ± 0.03 eV

Reactant: OCP1CCNCCO1
Product: O=CCNCCPCO
Barrier: 3.71 ± 0.03 eV
Reaction energy: +0.82 ± 0.03 eV

Reactant: OCP1CCNCCO1
Product: C1=POCCNC1.CO
Barrier: 3.83 ± 0.03 eV
Reaction energy: +1.08 ± 0.03 eV

Reactant: OCP1CCNCCO1
Product: C=POCCNCCO
Barrier: 3.87 ± 0.09 eV
Reaction energy: +0.73 ± 0.03 eV

Reactant: OCP1CCNCCO1
Product: C1COPCCN1.C=O
Barrier: 3.96 ± 0.03 eV
Reaction energy: +1.07 ± 0.03 eV

Reactant: OCP1CCNCCO1
Product: C=NCCOP(C)CO
Barrier: 4.53 ± 0.03 eV
Reaction energy: +0.42 ± 0.03 eV

Reactant: OCP1CCNCCO1
Product: C=NCCP(CO)OC
Barrier: 4.88 ± 0.03 eV
Reaction energy: +0.68 ± 0.03 eV